Isomers, calculated energies in kcal/mol (electronic energies, gas phase; best shapes found; machine-learned potential, ±0.6 kcal/mol)

isomer,energy
C=N[C@]1(C)CO[C@@H](N)C(=C)S1,0
C/C1=N\CCC(=S)C(N)OC1,7
C=CSC(C)(COC=N)N=C,12
C=NC(C)(CO)SC(=C)C=N,13

---

isomer,energy
C[C@]1(CO)COC(=O)[C@@H]1N,0
C[C@]1(CO)COC(=O)[C@H]1N,1
CC(=O)C(N)=C(CO)CO,25
CC(CO)(CO)C(N)=C=O,38

---

isomer,energy
CC1=CC(=O)C[SiH2]1,0
CC#CC(=O)[SiH2]C,39
C=C=C=C(O)[SiH2]C,51
CC1=C=C(O)C[SiH2]1,57
C=C=C=C(O)C[SiH3],59
CC#CC1(O)C[SiH2]1,67

---

isomer,energy
C[C@H]1CN=C[C@@H]1N,0
C[C@H]1CN[C@@H]2N[C@@H]21,19
C[C@H]1CN=[C-][C@@H]1[NH3+],73

---

isomer,energy
CN1P[C@H](S)C[C@@H]1O,0
CC(O)N(C)/P=C/S,11
CC(O)N(C)PC=S,17

---

isomer,energy
CC(N)/C=C\C(=O)CO,0
CO/C(=C\C=C\N)CO,20
CO/C(=C\CC=N)CO,22
NC/C=C\C1(CO)CO1,31
COC1(/C=C/CN)CO1,35